Loss of isocyanic acid, calculated barrier and reaction energy (electronic energies, gas phase; products apart; closed-shell steps only; machine-learned potential, ±0.6 kcal/mol)

(barrier, reaction energy; kcal/mol)
NC(=O)CS(N)(=O)=O → C=S(N)(=O)O.N=C=O: 62.9, +62.7
C=C(COC(N)=O)P[SiH2]C → C=C(CO)P[SiH2]C.N=C=O: 56.5, +23.8
C=NC(CC)C(=N)O → CC/C=N/C.N=C=O: 59.0, +3.2
CC(F)(OC#N)C1(O)CC1 → C=C(F)C1(O)CC1.N=C=O: 38.5, +1.9